Computed reactions, easiest found (gas phase, no zero-point energy; relative to separate molecules; products apart, ions in contact; closed-shell steps only)

reaction, barrier, reaction energy (eV)
CC1C(=O)CCC1=C=O >> C=CC(=O)CCC#CO  3.03 ± 0.02  2.01 ± 0.02
CC1C(=O)CCC1=C=O >> CC1=C(O)CCC1=C=O  3.10 ± 0.02  0.32 ± 0.02
CC1C(=O)CCC1=C=O >> CC1C(=C=O)CC=C1O  3.26 ± 0.02  0.45 ± 0.02
CC1C(=O)CCC1=C=O >> CCC(=C=O)CC=C=O  3.76 ± 0.02  0.97 ± 0.02
CC1C(=O)CCC1=C=O >> C[C@@H]1C(=O)[C@@H]2C[C@]12[C]O  3.99 ± 0.02  3.31 ± 0.02
CBC.COS(=O)(=O)OCc1ccco1 >> CO[SH](=O)(OCc1ccco1)OB(C)C  1.02 ± 0.05  0.41 ± 0.05
C=C([SiH3])CC(C)(O)CCO >> C=C(C)[SiH3].CC(=O)CCO  1.96 ± 0.03  0.30 ± 0.03
C=C([SiH3])CC(C)(O)CCO >> C/C(O)=C\CO.C=C(C)[SiH3]  2.67 ± 0.03  0.88 ± 0.03
C=C([SiH3])CC(C)(O)CCO >> C[C@@]1(O)CCOC[C@H]([SiH3])C1  2.87 ± 0.03  -0.31 ± 0.03
C=C([SiH3])CC(C)(O)CCO >> C[C@@]1(CCO)C[C@@H]([SiH3])CO1  2.99 ± 0.03  -0.47 ± 0.03
C=C([SiH3])CC(C)(O)CCO >> C[C@@]1(CCO)C[C@H]([SiH3])CO1  3.04 ± 0.03  -0.35 ± 0.03
C=C([SiH3])CC(C)(O)CCO >> C=C([SiH3])CC(C)(C)O.C=O  4.13 ± 0.03  0.72 ± 0.03
C/N=C(/Cl)OCl.FC1=NC1Br >> CN([C@@H](Cl)OCl)[C@@]1(F)N=C1Br  1.28 ± 0.03  -1.10 ± 0.03
C/N=C(/Cl)OCl.FC1=NC1Br >> C=N[C@@](Cl)(OCl)[C@]1(F)N[C@H]1Br  1.42 ± 0.03  -1.21 ± 0.03
C/N=C(/Cl)OCl.FC1=NC1Br >> C=N[C@@](Cl)(OCl)N1[C@H](F)[C@H]1Br  1.43 ± 0.03  -1.14 ± 0.03
C/N=C(/Cl)OCl.FC1=NC1Br >> CN1[C@@H](Br)C(F)=N[C@]1(Cl)OCl  1.49 ± 0.04  -2.96 ± 0.03
C/N=C(/Cl)OCl.FC1=NC1Br >> C=N[C@@](Cl)(OCl)[C@@]1(F)N[C@@H]1Br  1.49 ± 0.03  -1.32 ± 0.03
C/N=C(/Cl)OCl.FC1=NC1Br >> CNC(Cl)(OCl)N1C(F)=C1Br  1.81 ± 0.03  0.85 ± 0.03
NC/N=C1/CCC=CO1 >> C=N.N=C1CCC=CO1  2.70 ± 0.03  0.83 ± 0.03
NC/N=C1/CCC=CO1 >> C=CCCC(=O)/N=C/N  2.76 ± 0.03  -0.48 ± 0.03
NC/N=C1/CCC=CO1 >> C=C=NCN.C=CC=O  2.79 ± 0.03  1.87 ± 0.03
NC/N=C1/CCC=CO1 >> NCN=C=CCCC=O  3.33 ± 0.03  0.90 ± 0.03
NC/N=C1/CCC=CO1 >> NC/N=C/C/C=C\C=O  3.70 ± 0.03  0.63 ± 0.03
COS(=O)(=O)OCCO.CS >> COS(=O)(O)(OCCO)SC  2.23 ± 0.03  2.15 ± 0.03
COS(=O)(=O)OCCO.CS >> COS(=O)(O)(CS)OCCO  3.72 ± 0.03  2.20 ± 0.03
COS(=O)(=O)OCCO.CS >> COS(=O)(S)(OC)OCCO  4.21 ± 0.09  2.91 ± 0.03
CCC1=CN1C.NSC(O)=S >> CCC1=[N+](C)C1N.OC(=S)[S-]  1.52 ± 0.03  0.34 ± 0.09
C[SiH2]OC(N)C(C)(C)N=O >> CC(C)=NO.C[SiH2]OC=N  1.39 ± 0.03  -0.21 ± 0.03
C[SiH2]OC(N)C(C)(C)N=O >> CC(C)(C=N)N=O.C[SiH2]O  2.14 ± 0.03  0.69 ± 0.03
C[SiH2]OC(N)C(C)(C)N=O >> CN1O[SiH2]OC(N)C1(C)C  3.26 ± 0.03  -1.61 ± 0.03
C[SiH2]OC(N)C(C)(C)N=O >> C[Si@@H]1C[C@@](C)(N=O)[C@@H](N)O1.[H][H]  3.36 ± 0.03  0.51 ± 0.03
C[SiH2]OC(N)C(C)(C)N=O >> C[Si@@H](O)[C@H](N)C(C)(C)N=O  4.01 ± 0.04  -0.37 ± 0.03